Calculated reaction energies (gas phase, no zero-point energy; products apart; closed-shell steps only; machine-learned potential, ±0.3 kcal/mol)

Start: CC#CCC(C)=O

| product | reaction energy (kcal/mol) |
|---|---|
| C=C=C1CC1(C)O | 33.0 |
| Cc1ccc(C)o1 | -29.9 |
| C=C=C(C)C(C)=O | -2.9 |
| CC#C/C=C(\C)O | 5.6 |
| CC1=C=CC(C)O1 | 37.5 |
| C=C(O)CC#CC | 11.5 |
| CC(=O)C1C=C1C | 15.8 |
| C=C=CC.C=C=O | 30.3 |